Calculated reaction energies (gas phase, no zero-point energy; reactants and products apart; from a machine-learned potential, ±2 kJ/mol)

From C=C1OC1(N)C(C)=C=N
1. C=C1OC(=N)C(C)=C1N; reaction energy -249 kJ/mol  ([1,3] shift of a group)

From CN1O/C1=N/N.O=C(S)C1BC1
1. CN1O/C1=N/NC(=O)C1BC1.S; reaction energy -47 kJ/mol

From C=C1C(C(C)=S)N1C
1. C=NC(=C)/C=C(/C)S; reaction energy -90 kJ/mol
2. C/N=C1/C=C(C)SC1; reaction energy -192 kJ/mol  ([3,5] sigmatropic shift)
3. C=NC(=C)/C=C(\C)S; reaction energy -82 kJ/mol

From CCC(=O)CSCN
1. CCC1(O)CSCN1; reaction energy -23 kJ/mol
2. C=N.CCC(=O)CS; reaction energy +94 kJ/mol
3. CC/C(O)=C/SCN; reaction energy +15 kJ/mol  ([1,3] hydrogen shift)
4. CC.O=C1CSCN1; reaction energy -20 kJ/mol  (loss of ethane)